Isomers by computed energy, kJ/mol (electronic energies, gas phase; best shapes found)

| isomer | energy |
|---|---|
| CC(=O)C(C=S)C(C)=O | 0 |
| CC(=O)C1=CSOC1C | 32 ± 3 |
| CC(=O)/C=C(\C)OC=S | 35 ± 3 |
| C=C1O[C@@](C)(O)[C@@H]1C=S | 96 ± 3 |

---

| isomer | energy |
|---|---|
| C=C/C(C/C(CBr)=N\C)=N\S | 0 |
| C=N/C(=C\Br)C/C(CC)=N\S | 12 ± 9 |
| C/C=C(/C/C(CBr)=N\C)N=S | 49 ± 9 |
| C=N[C@@]1(CBr)C[C@]1(CC)N=S | 105 ± 9 |

---

| isomer | energy |
|---|---|
| N#CCC(O)C(=O)CCS | 0 |
| N#CCC(O)/C(O)=C/CS | 39 ± 3 |
| N=C1CC(O)/C(=C\CS)O1 | 48 ± 3 |
| N#CC[C@@H]1O[C@@]1(O)CCS | 79 ± 3 |

---

| isomer | energy |
|---|---|
| CB1CC(C)(O)O1 | 0 |
| C=C(O)OB(C)C | 18 ± 2 |
| CB(C)CC(=O)O | 24 ± 2 |

---

| isomer | energy |
|---|---|
| COP(C)(=O)OCCCO | 0 |
| COP1(C)(O)OCCC1O | 120 ± 3 |
| C=P(O)(OC)OCCCO | 179 ± 3 |
| CO[PH]1(C)OCCC(O)O1 | 183 ± 3 |

---

| isomer | energy |
|---|---|
| C#C[C@@H]1O[C@H](CO)CC1=C | 0 |
| C#C[C@]12C[C@H]1C[C@@H](CO)O2 | 28 ± 2 |
| C#CC(O)C(=C)/C=C/CO | 40 ± 2 |
| C=C1CC(CO)OC12C=C2 | 44 ± 2 |
| C#CCC(CO)OC=C=C | 127 ± 2 |

---

| isomer | energy |
|---|---|
| C[C@@]1(N)C[C@H](Cl)C[C@@H]1O | 0 |
| CC(=N)[C@@H](O)C[C@H](C)Cl | 22 ± 3 |
| C[C@@H](Cl)C[C@@](C)(N)C=O | 31 ± 3 |
| C[C@@H](N)C[C@H](Cl)CC=O | 37 ± 3 |
| CC(=N)CC(Cl)CCO | 48 ± 3 |

---

| isomer | energy |
|---|---|
| C[C@@H]1C[C@@H](CCF)[C@@H](O)C1=S | 0 |
| CC1=C(S)[C@H](O)[C@H](CCF)C1 | 6 ± 3 |
| CC(CCCCF)C(=S)C=O | 51 ± 3 |
| C[C@@H]1C[C@@H](CCF)[C@H]2O[C@@]12S | 61 ± 3 |
| C=CC[C@@H](CCF)[C@@H](O)C=S | 110 ± 3 |

---

| isomer | energy |
|---|---|
| C=CCN1CCC(N)C1 | 0 |
| C=CCN(CC)CC=N | 55 ± 3 |
| C=CCN(C)CCC=N | 64 ± 3 |
| C=[C-]C[NH+]1CCC(N)C1 | 271 ± 3 |

---

| isomer | energy |
|---|---|
| C=C1/C(=C(O)/C=C/O)N1C | 0 |
| C=[N+]1/C(=C([O-])/C=C/O)C1C | 4 ± 3 |
| CC1=C(C(=O)/C=C/O)N1C | 8 ± 3 |